Lowest calculated barriers found (gas phase, electronic energies; reactants and products apart; closed-shell steps only; from a machine-learned potential)

reaction, barrier, reaction energy (kJ/mol)
B[C@H]1CO[C@]1(N)OCS>>SCO[C@]12[NH2+][BH2-][C@H]1CO2,17 ± 3,-46 ± 3
B[C@H]1CO[C@]1(N)OCS>>C=C[BH2-][NH2+]C(=O)OCS,114 ± 3,-137 ± 3
B[C@H]1CO[C@]1(N)OCS>>C=S.O[C@]12[NH2+][BH2-][C@H]1CO2,178 ± 3,+26 ± 3
OC#CC/C=C/O>>O=C=C1CC1CO,206 ± 1,-57 ± 1
OC#CC/C=C/O>>O=CC1C/C1=C\O,206 ± 1,-71 ± 1
OC#CC/C=C/O>>O[C]/C=C\C=C\O,253 ± 1,+53 ± 1
OC#CC/C=C/O>>O=C=CC/C=C/O,259 ± 1,-127 ± 1
OC#CC/C=C/O>>O=CCCC#CO,259 ± 1,-37 ± 1
OC#CC/C=C/O>>C#CO.C=C=CO,314 ± 1,+167 ± 1
NOC1(Cl)CNCCO1>>NCNCCOC(=O)Cl,240 ± 9,-156 ± 3
NOC1(Cl)CNCCO1>>NOCCNCC(=O)Cl,314 ± 3,+12 ± 3
NOC1(Cl)CNCCO1>>NO/C(Cl)=C\NCCO,407 ± 3,+97 ± 3
CC(C=O)CCC#N>>C[C@H]1CC=C=N[C@@H]1O,261 ± 2,+201 ± 2
CC(C=O)CCC#N>>C[C@H]1CC=C=N[C@H]1O,263 ± 2,+205 ± 2
CC(C=O)CCC#N>>C=C(C)C=O.C=C=N,284 ± 2,+194 ± 2
CC(C=O)CCC#N>>C/C(=C/O)CCC#N,318 ± 2,+32 ± 2
CC(C=O)CCC#N>>CC1(C=O)CC[C]N1,325 ± 2,+164 ± 2
CC(C=O)CCC#N>>CC1=COC(=N)CC1,326 ± 3,+16 ± 2
CC(C=O)CCC#N>>C=CCCC#N.C=O,347 ± 2,+141 ± 2
CC(C=O)CCC#N>>C[C@H](C=O)C[C@@H]1C=N1,376 ± 9,+188 ± 2
CC1=CC=NC(CCCl)S1>>CC(=S)/C=C\N=C\CCCl,105 ± 3,+78 ± 3
CC1=CC=NC(CCCl)S1>>CC1C=CN=C(CCCl)S1,195 ± 3,-6 ± 3
CC1=CC=NC(CCCl)S1>>C[C@]12C[C@H]1N=C(CCCl)S2,203 ± 3,+19 ± 3
CC1=CC=NC(CCCl)S1>>CC1(CCCl)C=CN=CS1,272 ± 3,+13 ± 3
C[C@H]1C[C@]1(F)S.OC1NO1>>C[C@H]1C[C@]1(F)SNC(O)O,195 ± 9,-240 ± 3
NCCC(=O)OO>>C=C(O)OO.C=N,229 ± 2,+211 ± 2
NCCC(=O)OO>>OOC1(O)CCN1,244 ± 2,+99 ± 2
NCCC(=O)OO>>O=C1CCN1.OO,246 ± 2,+110 ± 2
NCCC(=O)OO>>NC/C=C(\O)OO,338 ± 2,+93 ± 2
NCCC(=O)OO>>C=N.CC(=O)OO,428 ± 2,+90 ± 2
O=C[C@H](C[C@H]1CO1)OC(F)(F)F>>CC(=O)CC(C=O)OC(F)(F)F,256 ± 9,-125 ± 4
O=C[C@H](C[C@H]1CO1)OC(F)(F)F>>O=C[C@@]1(OC(F)(F)F)C[C@H]1CO,257 ± 4,-29 ± 4
O=C[C@H](C[C@H]1CO1)OC(F)(F)F>>FC(F)(F)O[C@H]1C[C@H]2CO[C@@H]1O2,258 ± 4,-95 ± 4
O=C[C@H](C[C@H]1CO1)OC(F)(F)F>>O=CC(/C=C/CO)OC(F)(F)F,265 ± 4,-34 ± 4
O=C[C@H](C[C@H]1CO1)OC(F)(F)F>>C[C@@H]1C[C@H](OC(F)(F)F)C(=O)O1,287 ± 4,-189 ± 4
O=C[C@H](C[C@H]1CO1)OC(F)(F)F>>O=C=CCC1CO1.OC(F)(F)F,328 ± 4,+51 ± 4
C=C=C=C(O)P>>CC#CC(=O)P,184 ± 2,-74 ± 2
C=C=C=C(O)P>>CC#CC(O)=P,189 ± 2,-58 ± 2
C=C=C=C(O)P>>C=C=C=C=O.P,225 ± 2,+58 ± 2
C=C=C=C(O)P>>C=C=C=C=P.O,253 ± 2,+60 ± 2
CCC(=N)CCC(C)(C)Cl>>CCC(=N)CC=C(C)C.Cl,222 ± 3,+81 ± 3
CCC(=N)CCC(C)(C)Cl>>C/C=C(/N)CCC(C)(C)Cl,295 ± 3,+14 ± 3
CCC(=N)CCC(C)(C)Cl>>CCC(=N)CCC(C)CCl,300 ± 3,+21 ± 3
CCC(=N)CCC(C)(C)Cl>>C=C.CC(C)(Cl)CCC=N,369 ± 9,+129 ± 3
CCC(=N)CCC(C)(C)Cl>>CCC#N.CCC(C)(C)Cl,416 ± 3,+20 ± 3
CP(C)CCC=O>>CP(C)C/C=C/O,291 ± 2,+32 ± 2
CP(C)CCC=O>>CP1CCC(O)C1,336 ± 2,-29 ± 2
CP(C)CCC=O>>CP(C)OC1CC1,338 ± 2,+42 ± 2
CP(C)CCC=O>>C=COCP(C)C,355 ± 9,+76 ± 2
CP(C)CCC=O>>CCP(C)CC=O,385 ± 2,+1 ± 2
C=CC(C)([SiH2]C)SC>>C/C=C(/C)[SiH2]C.C=S,166 ± 2,+108 ± 2
C=CC(C)([SiH2]C)SC>>C/C=C(\C)[SiH2]C.C=S,177 ± 2,+106 ± 2
C=CC(C)([SiH2]C)SC>>C=C/C(C)=[SiH]\C.CS,320 ± 2,+158 ± 2